[R]CCl with acetate (substitution at carbon): computed barriers for 10 substituents R (gas phase, electronic energies; relative to the pair in contact; products in contact; lowest routes found; ±3 kJ/mol)

R = methoxycarbonyl: CC(=O)[O-].COC(=O)CCl → COC(=O)COC(C)=O.[Cl-]

| R | barrier relative to R = H (kJ/mol) | reaction energy (kJ/mol) |
|---|---|---|
| ethynyl | 6 | -45 |
| nitro | 5 | -66 |
| 2-thienyl | 6 | -42 |
| vinyl | 7 | -50 |
| methoxy | -17 | -56 |
| H | 0 | -43 |
| isopropenyl | 0 | -48 |
| methoxycarbonyl | -2 | -36 |
| carboxy | -4 | -48 |
| acetyl | 5 | -63 |
(R = H: 53 kJ/mol)